Easiest computed reactions found for BrC1=CCC1, by partner (gas phase, electronic energies; relative to separate molecules; from a machine-learned potential)

| partner | products | barrier (kcal/mol) | reaction energy (kcal/mol) |
|---|---|---|---|
| ozone | Br[C@@]12CC[C@@H]1OOO2 | 2.6 ± 0.9 | -62.8 ± 1.1 |
| nitrone | CN1C[C@@H]2CC[C@]2(Br)O1 | 12.8 ± 0.6 | -38.9 ± 0.7 |
| phosphaethene | PCC1CC=C1Br | 16.8 ± 0.5 | -26.8 ± 0.5 |
| hydrazoic acid | Br[C@@]12CC[C@@H]1N=NN2 | 21.9 ± 0.6 | -31.9 ± 0.6 |
| furan | Br[C@@]12CC[C@@H]1[C@H]1C=C[C@@H]2O1 | 22.2 ± 0.7 | -20.3 ± 0.7 |
| imidazole | Br[C@@]12CC[C@@H]1[C@@H]1C=N[C@H]2N1 | 25.7 ± 0.7 | -7.8 ± 0.7 |
| vinyl alcohol | O=CC[C@@H]1CC[C@H]1Br | 27.4 ± 0.6 | -38.0 ± 0.6 |
| cyclopentadiene | Br[C@@H]1CC[C@H]1C1C=CC=C1 | 30.2 ± 0.7 | -29.5 ± 0.7 |
| formic acid | O=CO[C@@H]1CC[C@H]1Br | 35.7 ± 0.6 | -21.1 ± 0.6 |
| aniline | N=C1C=CC=CC1C1(Br)CCC1 | 38.9 ± 0.8 | -2.0 ± 0.8 |